Isomers, calculated energies in kcal/mol (gas phase, no zero-point energy; best shapes found; from a machine-learned potential, ±0.6 kcal/mol)

isomer,energy
COC(=O)CC(CC=O)c1ccco1,0
CO[C@]1(O)C[C@H](c2ccco2)C=CO1,14
C#CCC(=O)C(CC=O)CC(=O)OC,29